Computed reactant, transition state and product (gas phase, electronic energies; from a machine-learned potential, ±0.8 kcal/mol)

CC1(C)CC(=S)CC(=S)C1=S → C=C1CC(C)(C)C(=C=S)SS1 ([3,3] sigmatropic shift)

Reactant (Å):
C 1.49 -0.20 -1.04
C 0.45 0.51 -0.17
C 0.85 1.97 0.01
C 0.38 -0.17 1.24
C -0.97 -0.76 1.56
S -1.80 -0.44 2.90
C -1.47 -1.68 0.48
C -1.41 -1.03 -0.89
S -1.84 -1.79 -2.25
C -0.89 0.37 -0.87
S -1.75 1.57 -1.53
H 2.47 -0.13 -0.57
H 1.25 -1.26 -1.17
H 1.55 0.26 -2.03
H 1.83 2.01 0.49
H 0.91 2.48 -0.95
H 0.14 2.50 0.63
H 0.64 0.55 2.02
H 1.11 -0.98 1.28
H -2.50 -2.00 0.68
H -0.85 -2.58 0.46

Transition state (Å), 30 kcal/mol above it:
C 1.51 -0.28 -1.01
C 0.48 0.48 -0.19
C 0.92 1.93 0.01
C 0.38 -0.22 1.28
C -1.01 -0.71 1.47
S -2.17 0.39 1.98
C -1.39 -1.77 0.64
C -1.35 -0.87 -1.20
S -1.88 -1.83 -2.34
C -0.88 0.39 -0.82
S -2.15 1.37 -0.34
H 2.48 -0.26 -0.52
H 1.23 -1.33 -1.14
H 1.62 0.16 -2.00
H 1.89 1.95 0.50
H 1.02 2.43 -0.96
H 0.20 2.48 0.61
H 0.65 0.52 2.03
H 1.10 -1.04 1.29
H -2.42 -2.09 0.63
H -0.65 -2.51 0.37

Product (Å), at 0 kcal/mol:
C 0.57 -1.07 -0.99
C 0.30 0.31 -0.40
C 1.44 1.27 -0.75
C 0.20 0.22 1.14
C -0.86 -0.70 1.68
S -2.52 -0.46 1.09
C -0.62 -1.71 2.51
C -1.29 0.96 -2.25
S -1.62 1.11 -3.76
C -1.01 0.85 -0.97
S -2.30 1.34 0.13
H 1.51 -1.47 -0.59
H -0.23 -1.77 -0.75
H 0.66 -1.01 -2.07
H 2.38 0.90 -0.34
H 1.55 1.35 -1.83
H 1.25 2.26 -0.34
H 0.04 1.22 1.54
H 1.16 -0.13 1.52
H -1.41 -2.34 2.89
H 0.39 -1.92 2.83

Changing bonds at start, saddle and product (Å; atoms numbered as listed): C7–C8 1.52, 2.05, 5.50; S6–S11 4.87, 2.52, 2.05